Calculated reaction path (gas phase, electronic energies; machine-learned potential, ±3 kJ/mol)

COCCO[SiH2]C(C)C → C=COC.CC(C)[SiH2]O

Start (Å)
C 0.96 -0.82 -0.60
O 0.10 0.30 -0.61
Si -0.60 0.87 0.76
C 2.02 -0.65 -1.65
O 2.93 0.34 -1.23
C 3.88 0.63 -2.22
C -1.94 -0.27 1.40
C -2.58 0.32 2.66
C -2.99 -0.55 0.33
H 0.38 -1.73 -0.81
H 1.45 -0.94 0.38
H 0.42 1.06 1.81
H -1.20 2.17 0.39
H 1.55 -0.37 -2.60
H 2.55 -1.61 -1.79
H 4.54 1.40 -1.83
H 4.47 -0.25 -2.48
H 3.40 1.01 -3.13
H -1.45 -1.21 1.67
H -1.85 0.50 3.45
H -3.07 1.27 2.43
H -3.34 -0.36 3.06
H -2.56 -0.97 -0.57
H -3.51 0.38 0.05
H -3.75 -1.24 0.70

Saddle point (Å), 302 kJ/mol above the start
C 1.79 -1.28 0.05
O 0.26 -0.05 -0.40
Si -0.72 0.86 0.54
C 2.50 -0.91 -1.09
O 3.61 -0.10 -0.91
C 3.98 0.56 -2.10
C -2.20 -0.14 1.10
C -2.98 0.54 2.23
C -3.12 -0.46 -0.08
H 1.14 -2.14 0.04
H 2.02 -0.83 1.01
H 0.01 1.33 1.75
H -1.20 2.06 -0.19
H 1.37 -0.22 -1.16
H 2.55 -1.61 -1.92
H 4.86 1.15 -1.88
H 4.22 -0.16 -2.89
H 3.18 1.21 -2.45
H -1.80 -1.08 1.49
H -2.35 0.73 3.10
H -3.38 1.50 1.90
H -3.82 -0.07 2.55
H -2.58 -0.94 -0.89
H -3.57 0.45 -0.47
H -3.94 -1.13 0.23

Product (Å), 22 kJ/mol from the start
C 2.02 -2.05 0.35
O 0.27 0.53 -0.81
Si -0.64 1.28 0.34
C 2.63 -1.57 -0.73
O 3.46 -0.51 -0.68
C 3.64 0.15 -1.92
C -2.08 0.24 0.91
C -2.87 0.97 2.00
C -2.99 -0.15 -0.26
H 1.41 -2.94 0.27
H 2.16 -1.59 1.32
H 0.19 1.62 1.52
H -1.14 2.51 -0.29
H 0.75 -0.25 -0.53
H 2.51 -2.02 -1.71
H 4.39 0.92 -1.76
H 4.00 -0.55 -2.68
H 2.71 0.61 -2.26
H -1.67 -0.68 1.34
H -2.24 1.23 2.85
H -3.30 1.90 1.61
H -3.69 0.36 2.36
H -2.45 -0.69 -1.03
H -3.42 0.74 -0.72
H -3.82 -0.77 0.08

Bond lengths, start to saddle to product (Å; atoms in order): C1–O2 1.41, 2.02, 3.33; C4–H14 1.10, 1.32, 2.30; O2–H14 2.55, 1.36, 0.96


CCC(C)C1=CC1 → C=C.CC=C1CC1 (loss of ethylene)

Start (Å)
C 0.97 -1.24 -1.21
C 0.08 -0.03 -1.46
C -0.14 0.85 -0.22
C 1.15 1.47 0.31
C -0.83 0.08 0.84
C -0.89 -0.38 2.04
C -2.03 -0.79 1.13
H 1.07 -1.84 -2.11
H 0.57 -1.87 -0.42
H 1.98 -0.94 -0.91
H 0.51 0.59 -2.25
H -0.89 -0.37 -1.82
H -0.82 1.66 -0.52
H 0.93 2.17 1.12
H 1.81 0.70 0.71
H 1.67 2.01 -0.48
H -0.48 -0.47 3.03
H -3.00 -0.32 1.26
H -2.06 -1.80 0.74

Saddle point (Å), 219 kJ/mol above the start
C 0.83 -1.36 -0.87
C 0.17 -0.16 -1.37
C -0.24 1.03 -0.26
C 1.03 1.75 0.17
C -0.92 0.37 0.82
C -0.45 -0.79 1.46
C -1.84 -0.79 0.84
H 0.39 -2.33 -1.06
H 0.32 -1.26 0.68
H 1.90 -1.34 -0.69
H 0.83 0.42 -2.00
H -0.75 -0.39 -1.90
H -0.89 1.68 -0.84
H 0.80 2.56 0.86
H 1.70 1.06 0.69
H 1.56 2.16 -0.68
H -0.18 -1.01 2.48
H -2.71 -0.73 1.48
H -1.97 -1.40 -0.05

Product (Å), 45 kJ/mol from the start
C 1.01 -2.07 -1.91
C 0.51 -0.84 -2.05
C -0.56 1.62 0.44
C 0.75 2.32 0.66
C -0.80 0.39 0.85
C -0.30 -0.82 1.51
C -1.72 -0.75 0.92
H 0.40 -2.94 -2.08
H 0.42 -1.43 0.98
H 2.04 -2.23 -1.62
H 1.12 0.04 -1.87
H -0.52 -0.67 -2.33
H -1.34 2.16 -0.08
H 0.61 3.24 1.22
H 1.44 1.68 1.20
H 1.21 2.60 -0.30
H -0.22 -0.82 2.59
H -2.55 -0.71 1.62
H -1.90 -1.32 0.02

Changing bonds at start, saddle and product (Å; atoms numbered as listed): C1–H9 1.09, 1.64, 3.02; C2–C3 1.53, 1.68, 3.66; C6–H9 3.23, 1.19, 1.08


C/[N+]([O-])=C/c1ccncc1 → CN1C=C2C=CN=CC2O1 (ring closure (ring of 5))

Start (Å)
C -0.28 0.63 -0.68
N -1.11 1.52 -0.19
C -1.66 2.56 -1.07
O -1.49 1.59 1.02
C 0.34 -0.45 0.06
C 1.22 -1.28 -0.63
C 1.85 -2.33 0.03
N 1.66 -2.60 1.33
C 0.81 -1.80 1.98
C 0.14 -0.72 1.42
H -0.06 0.73 -1.73
H -1.37 3.52 -0.66
H -2.74 2.46 -1.04
H -1.29 2.44 -2.08
H 1.42 -1.12 -1.69
H 2.53 -2.98 -0.50
H 0.66 -2.03 3.03
H -0.53 -0.11 2.01

Saddle point (Å), 192 kJ/mol above the start
C -0.73 0.27 -1.06
N -1.21 1.21 -0.23
C -0.96 2.62 -0.46
O -1.21 0.83 1.07
C -0.21 -0.82 -0.41
C 0.92 -1.55 -0.89
C 1.84 -1.99 0.01
N 1.76 -1.69 1.35
C 0.68 -1.15 1.83
C -0.49 -0.81 1.02
H -0.59 0.54 -2.10
H 0.01 2.88 -0.04
H -1.73 3.20 0.03
H -0.98 2.81 -1.53
H 1.09 -1.65 -1.96
H 2.72 -2.53 -0.30
H 0.65 -0.94 2.89
H -1.44 -1.19 1.39

Product (Å), 124 kJ/mol from the start
C -0.52 0.42 -1.16
N -1.32 1.14 -0.27
C -1.18 2.59 -0.31
O -0.88 0.72 1.05
C 0.06 -0.63 -0.56
C 1.01 -1.64 -0.91
C 1.71 -2.20 0.10
N 1.69 -1.71 1.42
C 0.74 -0.93 1.78
C -0.41 -0.61 0.87
H -0.49 0.73 -2.19
H -0.15 2.90 -0.10
H -1.85 3.02 0.42
H -1.48 2.92 -1.30
H 1.20 -1.91 -1.94
H 2.44 -2.98 -0.07
H 0.76 -0.50 2.77
H -1.23 -1.32 1.02

Changing bonds at start, saddle and product (Å; atoms numbered as listed): O4–C10 2.86, 1.80, 1.43